Calculated reactions, lowest barriers found (electronic energies, gas phase; products apart; ±3 kJ/mol)

**CN=C=C(Cl)COCF**

| product | barrier (kJ/mol) | reaction energy (kJ/mol) | kind |
|---|---|---|---|
| C=C(Cl)/C=N/C.O=CF | 175 | -61 |  |
| C=C(Cl)/C(F)=N/C.C=O | 188 | -4 | loss of formaldehyde |
| C=NC#CCOCF.Cl | 292 | 111 | loss of hydrogen chloride |
| C/N=C1/[C@@H](Cl)CO[C@H]1F | 326 | -112 |  |